Computed activation energies (gas phase, no zero-point energy; relative to separate molecules; closed-shell steps only)

**CO[C@@](C)(CN)[C@H](S)N=S**
* CO[C@@](C)(CN)[C@H]([S-])[NH+]=S, Ea = 24 ± 2 kcal/mol
* CO[C@@](C)(CN)[C@@H]1SN1S, Ea = 34 ± 2 kcal/mol
* COC(C)(CN)/C(S)=N\S, Ea = 49 ± 2 kcal/mol
* C=C(CN)C(S)N=S.CO, Ea = 73 ± 2 kcal/mol

---

**Cl[C@@H]1P[C@@H]1Br.N=C1CSCS1**
* N[C@@]1(P2[C@H](Br)[C@@H]2Cl)CSCS1, Ea = 32 ± 1 kcal/mol
* N=CCSCSP1[C@H](Br)[C@@H]1Cl, Ea = 74 ± 1 kcal/mol

---

**C1=NC12CS2.O=NC1=C(F)N1**
* O=N[C@@]1([C@@H]2N[C@@]23CS3)N=C1F, Ea = -5 ± 1 kcal/mol

---

**CC[C@@H](C)[C@@H]1OCSS1**
* C=S=S.CCC(C)C=O, Ea = 37 ± 1 kcal/mol
* CC/C(C)=C/OCSS, Ea = 55 ± 1 kcal/mol

---

**C/C=C(\O)P.NCC1CC1=O**
* C=C[C@@](O)(P)[C@]1(O)C[C@H]1CN, Ea = 25 ± 1 kcal/mol
* C/C=C(/P)OC(=O)C(C)CN, Ea = 40 ± 1 kcal/mol

---

**C=C(C)C(N)ON(C)C(C)=O**
* C/N=C(/C)O.C=C(C)C(N)=O, Ea = 53 ± 1 kcal/mol
* C=C(C)C(N)=O.CNC(C)=O, Ea = 63 ± 2 kcal/mol
* C=C(C)C(NC(C)=O)ONC, Ea = 77 ± 1 kcal/mol

---

**CN[C@@H](C)C(=O)[C@@H](C)OCS**
* CN[C@@H](C)[C@@]1(O)SCO[C@@H]1C, Ea = 35 ± 1 kcal/mol
* C=S.CN[C@@H](C)C(=O)[C@@H](C)O, Ea = 45 ± 1 kcal/mol
* C/C=N\C.CCOCS.[C-]#[O+], Ea = 84 ± 1 kcal/mol

---

**CC1=C(CN(C)O)NN(C)C1**
* C=NCC1=C(C)CN(C)N1.O, Ea = 61 ± 1 kcal/mol
* C/N=C\C1=C(C)CN(C)N1.O, Ea = 62 ± 1 kcal/mol
* CC1=C(CN(C)O)[NH2+]N(C)[CH-]1, Ea = 68 ± 1 kcal/mol

---

**CC#CPCC.CC1(N)CN1S**
* CCP/C(C)=C/SN1CC1(C)N, Ea = 60 ± 2 kcal/mol

---

**COCC=C=C(C)CN**
* C=C/C=C(\C)CN.C=O, Ea = 46 ± 1 kcal/mol
* C=N.CC#CCCOC, Ea = 50 ± 1 kcal/mol

---

**C#CC=C=NC.CC[C@@H]1O[C@@H]1F**
* C#C[C@@H]1/C(=N/C)O[C@@H](CC)[C@H]1F, Ea = 56 ± 1 kcal/mol
* C#CC/C(=N/C)[C@]1(F)O[C@H]1CC, Ea = 64 ± 1 kcal/mol

---

**C#CCCC(O)(Cl)C=C**
* C#CCCC(=O)C=C.Cl, Ea = 31 ± 1 kcal/mol
* C#CCCC(O)=C=C.Cl, Ea = 44 ± 1 kcal/mol
* C=CC1(Cl)CCC(=C)O1, Ea = 60 ± 1 kcal/mol
* C#CC/C=C(\Cl)C=C.O, Ea = 82 ± 1 kcal/mol
* OC1(Cl)CC=C=CCC1, Ea = 101 ± 1 kcal/mol